Easiest reactions found, calculated (electronic energies, gas phase; products apart; closed-shell steps only)

reaction, reaction energy, barrier (kcal/mol)
C#CCCO[SiH3] -> C=C1CCO[SiH2]1 | -33.7 ± 0.4 | 50.4 ± 0.4
C#CCCO[SiH3] -> C1=C[SiH2]OCC1 | -40.1 ± 0.4 | 54.7 ± 0.4
C#CCCO[SiH3] -> C=C=C[SiH3].C=O | +37.5 ± 0.4 | 54.9 ± 0.4
C#CCCO[SiH3] -> C#CC=C.O[SiH3] | +12.4 ± 0.4 | 66.9 ± 0.4
C#CCCO[SiH3] -> [SiH3]C1=COCC1 | -5.8 ± 0.4 | 72.7 ± 0.4
C#CCCO[SiH3] -> C=C=CCO[SiH3] | +0.1 ± 0.4 | 74.8 ± 0.4
C#CCCO[SiH3] -> C#CCC=O.[SiH4] | +42.7 ± 0.4 | 76.5 ± 0.4
CO[SiH2]C1CCC1 -> CO[SiH]1CCCC1 | -28.9 ± 0.5 | 75.6 ± 0.6
CO[SiH2]C1CCC1 -> C=O.[SiH3]C1CCC1 | +48.3 ± 0.5 | 79.0 ± 0.5
CO[SiH2]C1CCC1 -> C1=CCC1.CO[SiH3] | +35.5 ± 0.5 | 86.7 ± 0.5
CO[SiH2]C1CCC1 -> C.O=[SiH]C1CCC1 | +18.3 ± 0.5 | 89.0 ± 0.5
CO[SiH2]C1CCC1 -> C.C1CC2(C1)O[SiH2]2 | +33.7 ± 0.5 | 95.4 ± 0.6
N#Cc1ccc(CO[SiH2]CCl)cc1 -> N#CC1=C[C@H]2C(=CC1)CO[Si@H]2CCl | +8.1 ± 0.9 | 62.3 ± 0.9
N#Cc1ccc(CO[SiH2]CCl)cc1 -> N#CC1=C[C@H]2C(=CC1)CO[Si@@H]2CCl | +8.6 ± 0.9 | 62.3 ± 0.9
N#Cc1ccc(CO[SiH2]CCl)cc1 -> N#CC1=C[C@H]2[C@H](C=C1)CO[Si@@H]2CCl | +13.0 ± 0.9 | 83.3 ± 1.0
CC(C)CO[SiH2]CF -> CC(C)CO[SiH](C)F | -68.3 ± 0.6 | 51.3 ± 0.6
CC(C)CO[SiH2]CF -> CC(C)COC[SiH2]F | -14.6 ± 0.6 | 52.5 ± 0.6
CC(C)CO[SiH2]CF -> C=C(C)C.O[SiH2]CF | +11.0 ± 0.6 | 67.9 ± 0.6
CC(C)CO[SiH2]CF -> C=[SiH]OCC(C)C.F | +24.4 ± 0.6 | 78.5 ± 0.6
CC(C)CO[SiH2]CF -> CCC(C)O[SiH2]CF | -2.6 ± 0.6 | 89.3 ± 0.6